Calculated relative energies of isomers, kcal/mol (gas phase, electronic energies; best shapes found; from a machine-learned potential)

C=C1CC[C@@H](N)[C@]1(N)C#N < C=C1N[C@H](CC)[C@]1(N)C#N < C#C[C@@](N)(C#N)[C@H](N)CC < C#C[C@@]1(N)C(=N)N[C@@H]1CC < C[C@H]1C[C-]2[NH2+][C@]2(C#N)[C@@H]1N < CC[C@H]1NC[C-]2[NH2+][C@@]21C#N
0.0, 22.1 ± 0.7, 34.6 ± 0.7, 45.0 ± 0.7, 61.5 ± 0.7, 64.8 ± 0.7

COC1=CC(=O)SC1C < COC1=CCSC(=O)C1 < CO[C@@]12CC(=O)S[C@@H]1C2 < CO[C@@]12C=C(O)S[C@@H]1C2 < C=[O+][C-]1CC(=O)SC1C < COC1(CC(O)=S)C=C1 < C=C(O)SC1C=C1OC
0.0, 10.7 ± 0.6, 20.9 ± 0.6, 38.4 ± 0.6, 57.7 ± 0.6, 64.6 ± 0.6, 81.5 ± 0.6

CC#CC#CCC1C=NSC1 < CC#CC#CC1C=NSCC1 < CC#CC#C[C@@H]1[C@H]2CSN[C@@H]12 < CC#CC#C[C@H]1[C@H](N)[C@@H]1C=S < C=CC(C#CC#CC)/C=[NH+]/[S-]
0.0, 2.2 ± 0.8, 16.9 ± 0.8, 19.9 ± 0.8, 30.2 ± 0.8

CC(=O)B(N)OC(C)N < C=C(O)B(N)OC(C)N < C[C@@H](N)OB1N[C@]1(C)O
0.0, 6.4 ± 0.6, 45.0 ± 0.6

BrCC1COC1 < C=C(Br)COC < COC/C=C\Br
0.0, 0.5 ± 0.4, 2.2 ± 0.4

C=C=C(C)C(=O)F < C#CC(F)C(C)=O < C#CC(=C)C(O)F < C#CC(C)(F)C=O < C#C[C@@]1(C)O[C@@H]1F < CC1=C=COC1F < C#C[C-](C)/[O+]=C/F
0.0, 23.2 ± 0.5, 24.6 ± 0.5, 26.1 ± 0.5, 39.1 ± 0.5, 59.6 ± 0.5, 82.9 ± 2.1